Addition: 6 computed examples (electronic energies, gas phase; relative to separate molecules; machine-learned potential)

reaction energy, barrier in kcal/mol
C=CC(=C)C.Nc1ccc([SiH2]Cl)cc1>>CC(C)=CC[SiH](Cl)c1ccc(N)cc1  -33.8 ± 1.0  29.7 ± 1.0
CC(=O)[SiH2]Cl.c1ccncc1>>CC(=O)[SiH](Cl)N1C=CCC=C1  -14.9 ± 0.8  46.5 ± 0.8
BO.N#CC[SiH2]Cl>>BOC(=N)C[SiH2]Cl  -2.7 ± 0.5  50.0 ± 0.5
C#C/C=C\S.C=C(Cl)C(=O)F>>C#C[C@@H](C=S)[C@@](C)(Cl)C(=O)F  -17.5 ± 0.8  26.2 ± 0.8
C#CS/C=C/C.OSC1CO1>>C#CS[C@@H](CC)OS[C@@H]1CO1  -16.6 ± 0.8  46.6 ± 0.8
C1=CCC=C1.CC(=O)N[SiH2]Cl>>CC(=O)N[Si@@H](Cl)[C@@H]1C=CCC1  -29.3 ± 0.8  23.9 ± 0.8